Calculated reaction path (gas phase, electronic energies; from a machine-learned potential, ±0.6 kcal/mol)

C=C(CC)C(=O)OCO → C=C(CC)C(=O)O.C=O (loss of formaldehyde)

Start (Å)
C 0.88 0.76 -1.34
C 0.11 -0.03 -0.58
C -0.52 -1.31 -1.03
C -0.22 -1.70 -2.46
C -0.17 0.34 0.83
O -0.86 -0.33 1.57
O 0.41 1.48 1.23
C 0.09 1.85 2.59
O 0.64 0.99 3.51
H 1.31 1.67 -0.94
H 1.10 0.50 -2.36
H -0.21 -2.10 -0.34
H -1.60 -1.23 -0.88
H -0.58 -0.94 -3.16
H -0.72 -2.64 -2.71
H 0.85 -1.83 -2.62
H -0.99 1.90 2.67
H 0.55 2.82 2.72
H 0.13 0.17 3.46

Saddle point (Å), 24 kcal/mol above the start
C 0.79 0.79 -1.47
C 0.17 -0.01 -0.60
C -0.40 -1.37 -0.91
C -0.24 -1.79 -2.36
C 0.02 0.46 0.81
O -0.55 -0.34 1.63
O 0.44 1.60 1.14
C 0.09 1.96 2.86
O 0.19 0.87 3.51
H 1.17 1.75 -1.15
H 0.94 0.50 -2.49
H 0.07 -2.10 -0.25
H -1.46 -1.37 -0.63
H -0.74 -1.09 -3.03
H -0.69 -2.77 -2.52
H 0.81 -1.85 -2.65
H -0.90 2.35 2.62
H 0.86 2.72 2.99
H -0.35 0.08 2.66

Product (Å), 8 kcal/mol from the start
C 0.48 0.75 -1.88
C 0.10 -0.03 -0.87
C -0.38 -1.45 -1.00
C -0.41 -1.97 -2.42
C 0.15 0.57 0.50
O -0.23 -0.29 1.45
O 0.51 1.71 0.74
C 0.33 2.20 3.80
O -0.06 1.05 3.87
H 0.80 1.76 -1.69
H 0.47 0.40 -2.90
H 0.26 -2.08 -0.38
H -1.37 -1.52 -0.55
H -1.08 -1.37 -3.05
H -0.78 -3.00 -2.44
H 0.58 -1.96 -2.87
H 0.59 2.65 2.84
H 0.42 2.80 4.71
H -0.17 0.18 2.31

Changing bonds at start, saddle and product (Å; atoms numbered as listed): O7–C8 1.44, 1.80, 3.11; O9–H19 0.96, 1.29, 1.79; O6–H19 2.20, 1.13, 0.98


CCC(C)/N=C/PCO → C=O.CCC(C)NC=P (loss of formaldehyde)

Start (Å)
C -1.38 1.79 -0.76
C -1.63 1.00 0.51
C -1.26 -0.47 0.39
C -1.56 -1.23 1.67
N 0.17 -0.57 0.11
C 0.53 -1.15 -0.96
P 2.29 -1.41 -1.39
C 3.09 -0.22 -0.22
O 2.48 1.04 -0.10
H -1.70 2.82 -0.65
H -0.32 1.80 -1.02
H -1.92 1.36 -1.60
H -2.68 1.06 0.79
H -1.06 1.43 1.34
H -1.83 -0.92 -0.44
H -0.98 -0.81 2.50
H -1.30 -2.29 1.57
H -2.62 -1.15 1.92
H -0.20 -1.56 -1.67
H 2.26 -0.59 -2.55
H 4.11 -0.07 -0.57
H 3.15 -0.73 0.75
H 1.59 0.86 0.24

Saddle point (Å), 25 kcal/mol above the start
C -1.02 1.76 -0.92
C -1.36 1.15 0.43
C -1.26 -0.38 0.44
C -1.70 -0.97 1.77
N 0.11 -0.78 0.16
C 0.50 -1.30 -0.97
P 2.20 -1.71 -1.20
C 2.99 0.05 -0.16
O 2.07 0.68 0.50
H -1.16 2.84 -0.90
H 0.02 1.57 -1.18
H -1.66 1.36 -1.71
H -2.38 1.41 0.72
H -0.69 1.54 1.19
H -1.88 -0.78 -0.37
H -1.07 -0.58 2.57
H -1.61 -2.05 1.76
H -2.73 -0.69 1.98
H -0.25 -1.47 -1.73
H 2.19 -1.48 -2.59
H 3.42 0.56 -1.03
H 3.74 -0.50 0.41
H 0.91 -0.24 0.66

Product (Å), 14 kcal/mol from the start
C -0.83 1.61 -1.03
C -1.28 1.06 0.32
C -1.26 -0.46 0.40
C -1.79 -0.95 1.74
N 0.08 -0.99 0.19
C 0.55 -1.41 -0.99
P 2.17 -1.84 -1.34
C 3.01 0.83 0.17
O 2.08 0.97 0.93
H -0.88 2.69 -1.04
H 0.20 1.32 -1.24
H -1.46 1.23 -1.84
H -2.30 1.40 0.53
H -0.64 1.46 1.11
H -1.87 -0.87 -0.41
H -1.16 -0.59 2.55
H -1.81 -2.04 1.77
H -2.80 -0.58 1.91
H -0.22 -1.47 -1.76
H 1.90 -2.14 -2.69
H 3.08 1.40 -0.76
H 3.84 0.14 0.39
H 0.76 -0.78 0.91

Bond lengths, start to saddle to product (Å; atoms in order): P7–C8 1.85, 2.19, 3.19; O9–H23 0.97, 1.49, 2.19; N5–H23 2.03, 1.08, 1.01


N#C[CH-]c1ccncc1 → [C-]1=NC1c1ccncc1 (ring closure (ring of 3))

Start (Å)
C 1.84 -0.20 -0.33
C 2.68 -0.61 0.72
N 3.37 -0.95 1.60
C 0.46 -0.02 -0.16
C -0.39 0.38 -1.22
C -1.74 0.55 -1.02
N -2.39 0.36 0.15
C -1.58 -0.03 1.16
C -0.22 -0.23 1.07
H 2.30 -0.04 -1.30
H 0.02 0.57 -2.21
H -2.37 0.86 -1.85
H -2.07 -0.19 2.11
H 0.33 -0.54 1.95

Saddle point (Å), 66 kcal/mol above the start
C 1.88 0.07 -0.21
C 2.79 -0.10 1.08
N 3.00 -1.25 0.85
C 0.50 0.04 -0.09
C -0.36 0.23 -1.22
C -1.72 0.32 -1.06
N -2.39 0.23 0.11
C -1.58 0.03 1.18
C -0.21 -0.08 1.15
H 2.38 0.00 -1.16
H 0.07 0.32 -2.21
H -2.34 0.46 -1.94
H -2.09 -0.06 2.13
H 0.34 -0.28 2.06

Product (Å), 50 kcal/mol from the start
C 1.92 -0.11 -0.18
C 2.85 0.29 1.06
N 2.69 -0.93 0.85
C 0.50 -0.03 -0.08
C -0.32 0.26 -1.19
C -1.69 0.35 -1.06
N -2.36 0.17 0.10
C -1.58 -0.10 1.16
C -0.20 -0.21 1.13
H 2.35 -0.05 -1.17
H 0.13 0.41 -2.17
H -2.30 0.57 -1.93
H -2.11 -0.25 2.09
H 0.34 -0.44 2.04

Changing bonds at start, saddle and product (Å; atoms numbered as listed): C1–N3 2.57, 2.04, 1.52